Computed reactions and their energies (gas phase, electronic energies; products apart; closed-shell steps only)

product, reaction energy (kcal/mol)

Start: CCC(C)(C)C(Br)=C=O
CC1(C)CCC(=O)C1Br	-26.3 ± 0.6
C=C.CC(C)=C(Br)C=O	21.2 ± 0.6
CC1(C)CCC(O)=C1Br	-19.4 ± 0.6
CCC1(C)CC(O)=C1Br	4.2 ± 0.6
C=C(C)CC.O=C=CBr	27.0 ± 0.6
CCC(C)CC(Br)=C=O	2.4 ± 0.6


Start: C=C(CCO)C(F)CO
C/C(=C/F)CCO.C=O	20.8 ± 0.6
C/C(=C\F)CCO.C=O	19.6 ± 0.6
C[C@]1(CCO)OC[C@H]1F	4.6 ± 0.6
C=C(/C=C/O)CCO.F	8.2 ± 0.6
C[C@]1([C@@H](F)CO)CCO1	4.5 ± 0.6
C[C@]1(CCO)OC[C@@H]1F	6.9 ± 0.6
C=C(F)C(=C)CCO.O	9.3 ± 0.6
OCC[C@H]1COC[C@@H]1F	-5.9 ± 0.6
C=C(C)C(F)CO.C=O	18.4 ± 0.6


Start: C=C(F)NCO
C=O.CC(=N)F	6.3 ± 0.4
C=C(N)F.C=O	17.9 ± 0.4
C=NC(=C)F.O	13.5 ± 0.4
C=C=NCO.F	21.6 ± 0.4
C/C(F)=N/CO	-9.1 ± 0.4


Start: CCN(O)C1(N)CCN1
CCN(O)C1=NCC1.N	11.9 ± 0.7
C/C=N/C1(N)CCN1.O	-23.8 ± 0.6
CCN(O)C(=N)CCN	-11.0 ± 0.6


Start: CSSNC=S
CSSSC=N	-5.2 ± 0.4
CSS/N=C/S	9.3 ± 0.4
CSC=S.N=S	48.7 ± 2.0
CSSN=C=S.[H][H]	27.1 ± 0.4


Start: C=C1CC(=O)CC1=C
O=C1CC2=C(CC2)C1	17.1 ± 0.3
C=C1[C@H]2C(=O)C[C@@]12C	34.0 ± 0.3
C=C=C1COC(=C)C1	33.2 ± 0.3


Start: C[C@H]1CC[C@@](F)(S)O1
CC1CCC(=S)O1.F	3.2 ± 0.6
CC(O)CCC(F)=S	9.7 ± 0.6
CC1CC=C(S)O1.F	17.8 ± 0.6
CC1CC=C(F)O1.S	25.4 ± 0.6
C=CCCC(O)(F)S	12.3 ± 0.6
C/C=C/CC(O)(F)S	10.3 ± 0.6